Calculated reaction path (gas phase, no zero-point energy; ±0.03 eV)

C=[N+]([O-])[O-].CS(=O)C1CO1 → C=[N+]([O-])OCC([O-])S(C)=O

18
reactant, positions in Å
C 0.08 -0.24 -1.67
O -0.67 -1.35 -1.11
C 0.42 -0.81 -0.37
S 1.75 -2.01 -0.29
C 0.88 -3.06 0.88
O 2.90 -1.42 0.45
H -0.45 0.71 -1.66
H 0.68 -0.52 -2.53
H 0.18 -0.25 0.53
H 0.69 -2.48 1.79
H 1.53 -3.91 1.11
H -0.05 -3.40 0.43
C -1.42 3.74 0.78
N -1.24 2.59 0.15
O -1.08 1.50 0.82
O -1.23 2.54 -1.13
H -1.54 4.61 0.17
H -1.42 3.72 1.85

18
transition state, 0.53 eV above the reactant
C -0.91 -0.29 -1.29
O -1.00 -1.93 -0.55
C -0.36 -0.81 -0.06
S 1.45 -1.02 -0.00
C 1.34 -2.45 1.08
O 2.07 0.06 0.83
H -1.93 0.04 -1.29
H -0.39 -0.51 -2.21
H -0.68 -0.39 0.90
H 0.93 -2.12 2.03
H 2.35 -2.84 1.22
H 0.70 -3.19 0.61
C -0.21 2.92 0.31
N -0.94 2.30 -0.59
O -2.22 2.31 -0.57
O -0.34 1.63 -1.55
H 0.86 2.78 0.25
H -0.72 3.46 1.08

18
product, -0.62 eV relative to the reactant
C -0.93 0.06 -1.40
O -0.95 -2.12 -0.53
C -0.56 -0.92 -0.29
S 1.43 -0.86 -0.18
C 1.45 -2.22 0.99
O 1.96 0.33 0.60
H -2.01 0.16 -1.45
H -0.56 -0.34 -2.35
H -0.78 -0.48 0.72
H 1.04 -1.84 1.92
H 2.48 -2.54 1.13
H 0.82 -3.01 0.58
C -0.16 2.54 0.61
N -0.97 2.15 -0.33
O -2.17 2.40 -0.49
O -0.33 1.37 -1.32
H 0.82 2.09 0.64
H -0.58 3.20 1.34

Bond lengths, start to saddle to product (Å; atoms in order): C1–O2 1.45, 1.80, 2.35; C1–O16 3.12, 2.03, 1.44


CC(=O)NC[C@H](O)[C@@H](O)S → CC(=O)NCC(O)C=S.O (loss of water)

21
reactant, positions in Å
C -0.47 1.83 -1.50
O 0.14 1.81 -2.78
C 0.20 0.71 -0.72
O 1.60 0.88 -0.75
C -0.20 0.68 0.74
S -2.27 1.69 -1.58
N 0.46 -0.40 1.44
C -0.09 -1.65 1.44
C 0.77 -2.74 2.02
O -1.21 -1.87 1.01
H -0.28 2.79 -1.00
H -0.36 2.39 -3.36
H -0.08 -0.24 -1.19
H 1.85 1.02 -1.67
H 0.09 1.62 1.21
H -1.27 0.54 0.84
H -2.29 0.40 -1.94
H 1.45 -0.32 1.59
H 1.06 -3.41 1.21
H 0.18 -3.31 2.73
H 1.66 -2.36 2.51

21
transition state, 1.91 eV above the reactant
C -0.79 1.69 -1.39
O -0.46 1.51 -2.93
C -0.02 0.60 -0.70
O 1.38 0.79 -0.88
C -0.29 0.64 0.79
S -2.55 1.54 -1.51
N 0.49 -0.34 1.50
C 0.08 -1.64 1.59
C 1.07 -2.60 2.19
O -1.02 -2.00 1.21
H -0.39 2.67 -1.14
H -0.27 2.38 -3.31
H -0.34 -0.37 -1.10
H 1.61 0.52 -1.77
H -0.05 1.63 1.18
H -1.34 0.43 0.97
H -1.58 1.36 -2.99
H 1.47 -0.16 1.62
H 1.46 -3.24 1.39
H 0.55 -3.24 2.90
H 1.90 -2.10 2.68

21
product, +0.37 eV relative to the reactant
C -1.46 2.00 -0.66
O 0.25 0.69 -3.36
C -0.44 0.94 -0.33
O 0.84 1.43 -0.70
C -0.39 0.66 1.16
S -2.55 1.91 -1.84
N 0.59 -0.35 1.45
C 0.21 -1.65 1.64
C 1.35 -2.64 1.71
O -0.95 -1.99 1.75
H -1.40 2.90 -0.04
H 0.45 1.02 -4.23
H -0.68 0.02 -0.87
H 0.91 1.32 -1.66
H -0.13 1.59 1.68
H -1.35 0.31 1.51
H -0.71 0.78 -3.27
H 1.54 -0.16 1.20
H 1.43 -3.14 0.74
H 1.11 -3.40 2.45
H 2.30 -2.18 1.95

Bond lengths, start to saddle to product (Å; atoms in order): C1–O2 1.41, 1.59, 3.45; S6–H17 1.34, 1.77, 2.59; O2–H17 2.93, 1.14, 0.96


CC(C)(F)N1CC1Br → C=C(C)N1CC1Br.F (loss of hydrogen fluoride)

17
reactant, positions in Å
C -1.38 0.36 -1.23
C -0.57 -0.29 -0.14
C -1.38 -0.76 1.04
F 0.02 -1.45 -0.71
N 0.45 0.61 0.30
C 1.70 0.08 0.85
C 1.64 0.72 -0.48
Br 2.34 2.48 -0.78
H -0.74 0.63 -2.06
H -2.15 -0.33 -1.58
H -1.86 1.26 -0.85
H -0.73 -1.26 1.76
H -2.14 -1.47 0.71
H -1.85 0.09 1.52
H 1.83 -0.99 0.86
H 2.10 0.64 1.69
H 1.75 0.11 -1.36

17
transition state, 1.98 eV above the reactant
C -1.45 0.76 -1.04
C -0.73 0.24 0.15
C -1.34 -0.72 1.02
F 0.06 -1.78 -0.83
N 0.50 0.66 0.37
C 1.65 -0.08 0.84
C 1.61 0.54 -0.53
Br 2.62 2.10 -0.92
H -0.75 1.08 -1.81
H -2.11 -0.01 -1.42
H -2.05 1.62 -0.72
H -0.88 -0.81 2.00
H -0.89 -1.56 0.31
H -2.42 -0.72 1.02
H 1.53 -1.16 0.86
H 2.23 0.41 1.60
H 1.44 -0.13 -1.36

17
product, +0.62 eV relative to the reactant
C -1.53 0.84 -0.96
C -0.83 0.24 0.22
C -1.33 -0.75 0.97
F 0.26 -2.26 -1.11
N 0.40 0.85 0.52
C 1.54 0.11 1.03
C 1.52 0.66 -0.35
Br 2.55 2.19 -0.83
H -0.91 0.76 -1.86
H -2.48 0.36 -1.14
H -1.70 1.91 -0.77
H -0.81 -1.14 1.83
H -0.32 -1.84 -0.52
H -2.33 -1.13 0.76
H 1.45 -0.96 1.13
H 2.11 0.62 1.80
H 1.44 -0.04 -1.17

Bond lengths, start to saddle to product (Å; atoms in order): C2–F4 1.41, 2.38, 3.03; C3–H13 1.09, 1.19, 2.10; F4–H13 2.58, 1.50, 0.93